Lowest calculated barriers found (gas phase, electronic energies; products apart; closed-shell steps only; from a machine-learned potential)

From C/C=C/C(OC)OC
* C=O.CC/C=C/OC, activation energy 48.3 ± 0.3 kcal/mol   ΔE = +13.2 ± 0.3 kcal/mol  (loss of formaldehyde)
* CO/C=C\C(C)OC, activation energy 64.4 ± 0.3 kcal/mol   ΔE = +3.1 ± 0.3 kcal/mol  ([1,3] shift of a group)
* CC=C=COC.CO, activation energy 76.6 ± 0.3 kcal/mol   ΔE = +32.9 ± 0.3 kcal/mol  (loss of methanol)
* C/C=C/C=O.COC, activation energy 78.2 ± 0.3 kcal/mol   ΔE = +7.0 ± 0.3 kcal/mol
* C=C/C=C/OC.CO, activation energy 80.2 ± 0.3 kcal/mol   ΔE = +16.5 ± 0.3 kcal/mol  (loss of methanol)
* C.C/C=C/C(=O)OC, activation energy 97.9 ± 0.4 kcal/mol   ΔE = -23.2 ± 0.3 kcal/mol  (loss of methane)


From C[C@@H]1CCS[C@](C)(N)C1
* C=C(N)CC(C)CCS, activation energy 52.1 ± 0.6 kcal/mol   ΔE = +21.4 ± 0.6 kcal/mol
* C/C(N)=C/C(C)CCS, activation energy 57.2 ± 0.7 kcal/mol   ΔE = +18.0 ± 0.6 kcal/mol
* CC1=CC(C)CCS1.N, activation energy 77.0 ± 0.6 kcal/mol   ΔE = +15.0 ± 0.6 kcal/mol  (loss of ammonia)
* C=C1CC(C)CCS1.N, activation energy 78.3 ± 0.6 kcal/mol   ΔE = +17.6 ± 0.6 kcal/mol  (loss of ammonia)
* C.CC1CCSC(=N)C1, activation energy 88.6 ± 2.1 kcal/mol   ΔE = +14.1 ± 0.6 kcal/mol  (loss of methane)
* CC(=N)SCCC(C)C, activation energy 106.3 ± 0.6 kcal/mol   ΔE = +12.1 ± 0.6 kcal/mol


From C=C1[C@@H](C)[C@@H](O)C[Si@H]1C
* C=C1[C@@H](C)C=C[Si@H]1C.O, activation energy 68.9 ± 0.6 kcal/mol   ΔE = +12.3 ± 0.6 kcal/mol  (loss of water)
* C/C=C(\C)[SiH](C)/C=C/O, activation energy 78.4 ± 0.6 kcal/mol   ΔE = +9.9 ± 0.6 kcal/mol
* C=C(C(C)C=O)[SiH](C)C, activation energy 81.5 ± 0.6 kcal/mol   ΔE = +4.0 ± 0.6 kcal/mol
* C[C@H]1[C@@H](O)C[Si@H]2C[C@@]12C, activation energy 83.2 ± 2.1 kcal/mol   ΔE = +24.4 ± 0.6 kcal/mol
* C=C(CC)[SiH](C)CC=O, activation energy 86.9 ± 0.6 kcal/mol   ΔE = +4.5 ± 0.6 kcal/mol


From N[C@@H]1CCO[C@@H]2C=C12
* NC(CC=O)C1=CC1, activation energy 52.2 ± 0.6 kcal/mol   ΔE = -2.5 ± 0.6 kcal/mol
* NC(CCO)C1=C=C1, activation energy 55.4 ± 0.6 kcal/mol   ΔE = +26.5 ± 0.6 kcal/mol
* NC(CC=O)C1C=C1, activation energy 61.1 ± 0.6 kcal/mol   ΔE = -0.8 ± 0.6 kcal/mol
* C=C[C@@H](N)C1=C[C@H]1O, activation energy 78.9 ± 0.6 kcal/mol   ΔE = +5.1 ± 0.6 kcal/mol
* CCOC1C=C1C=N, activation energy 100.6 ± 0.6 kcal/mol   ΔE = +6.8 ± 0.6 kcal/mol